Calculated relative energies of isomers, kcal/mol (gas phase, no zero-point energy; best shapes found; from a machine-learned potential, ±0.6 kcal/mol)

| isomer | energy |
|---|---|
| CC(C#N)(C=S)SN | 0 |
| CC1(C=S)SNC1=N | 13 |
| CC(=C=NC=S)SN | 25 |